Isomers by computed energy, kJ/mol (gas phase, no zero-point energy; best shapes found)

| isomer | energy |
|---|---|
| CC(=S)C(C)(N)CC(=O)Br | 0 |
| CC(=S)C(C)(N)/C=C(/O)Br | 93 ± 3 |
| C[C@@]1(S)C[C@@]1(N)/C=C(/O)Br | 133 ± 3 |
| C=C([S-])C(C)(N)CC(=[OH+])Br | 282 ± 9 |
| CC(=S)C(C)([NH3+])/[C-]=C(/O)Br | 299 ± 3 |

| isomer | energy |
|---|---|
| N/C=C1\C(=O)CC2=C1CCS2 | 0 |
| C/C=C1\C(=S)CC(=O)\C1=C/N | 51 ± 3 |
| C=CC1=C(S)CC(=O)/C1=C\N | 58 ± 3 |
| C/C=C1\C(=S)CC(O)=C1C=N | 77 ± 3 |

| isomer | energy |
|---|---|
| CC12CC1=C([O-])N=[S+]2 | 0 |
| CC1=C(C(=O)N=S)C1 | 32 ± 9 |
| CC1=CC12[SH+]N=C2[O-] | 39 ± 9 |

| isomer | energy |
|---|---|
| CCC(C)CO[SiH3] | 0 |
| CCC(C)(O)C[SiH3] | 75 ± 2 |
| CCC(C)([SiH3])CO | 105 ± 2 |

| isomer | energy |
|---|---|
| O/C=C1\COC12OC2(F)F | 0 |
| OC1C2=C(OC2)OC1(F)F | 6 ± 3 |
| C=C1C(=O)[C@](F)(OF)[C@@H]1O | 246 ± 3 |
| O[C@@H]1C2=C(OC2)[C@]1(F)OF | 504 ± 3 |

| isomer | energy |
|---|---|
| C[C@@H]1C(=O)N(C)[Si@@H](C)NC1=S | 0 |
| C[SiH]1N=C(O)C(C)(C)C(=S)N1 | 16 ± 3 |
| CC1=C(O)N(C)[SiH](C)NC1=S | 58 ± 3 |
| CC1=C(O)N(C)[SiH](C)N=C1S | 102 ± 3 |
| CC1=C([S-])N[SiH](C)[NH+](C)C1=O | 135 ± 3 |
| C[C@@H]1C([S-])=N[Si@H](C)[N+](C)=C1O | 169 ± 3 |
| CC1=C([S-])[NH+]=[Si](C)N(C)C1O | 258 ± 3 |

| isomer | energy |
|---|---|
| S=C1C=CNC1=S | 0 |
| S=C1C=CN=C1S | 52 ± 2 |
| SC1=C=CN=C1S | 321 ± 9 |

| isomer | energy |
|---|---|
| CC1=C(S)[C@H]2SC[C@@H]1[C@@H]2C | 0 |
| C=C1[C@H](S)[C@H]2SC[C@@H]1[C@@H]2C | 5 ± 3 |
| CC1=CC(S)=C(C)C1CS | 35 ± 3 |
| C=C1C(=S)C[C@@H](C)[C@H]1CS | 42 ± 3 |
| C=C1C(S)=C[C@@H](C)[C@H]1CS | 48 ± 3 |

| isomer | energy |
|---|---|
| N=C1CCC(Br)C1 | 0 |
| NC1=C(Br)CCC1 | 2 ± 2 |
| NC1CC=C(Br)C1 | 36 ± 2 |
| C=C(N)CC(=C)Br | 84 ± 2 |
| N[C@@]12CC[C@]1(Br)C2 | 146 ± 2 |
| CCC1(Br)CC1=N | 163 ± 2 |

| isomer | energy |
|---|---|
| CC(=N)C(C)(C)O | 0 |
| C=C(N)C(C)(C)O | 25 ± 2 |
| CC1(C)OC1(C)N | 56 ± 2 |